Computed reactant, transition state and product (gas phase, no zero-point energy; ±3 kJ/mol)

C[C@@H]1C[C@@H](C)C(N)(N)O1 → C[C@H](C[C@@H](C)O)C(=N)N

Start (Å)
C -2.168 -0.457 1.445
C -0.690 -0.415 1.125
C -0.143 0.997 0.883
C 0.884 0.784 -0.226
C 2.221 0.314 0.327
C 0.198 -0.305 -1.064
N -0.766 0.287 -1.961
N 1.096 -1.098 -1.855
O -0.415 -1.155 -0.070
H -2.369 0.072 2.378
H -2.508 -1.486 1.550
H -2.740 0.015 0.647
H -0.135 -0.898 1.933
H 0.291 1.424 1.786
H -0.947 1.661 0.561
H 1.029 1.671 -0.841
H 2.098 -0.585 0.932
H 2.913 0.087 -0.480
H 2.660 1.085 0.958
H -1.453 -0.415 -2.210
H -1.266 1.038 -1.504
H 0.636 -1.413 -2.697
H 1.402 -1.905 -1.329

Saddle point (Å), 175 kJ/mol above the start
C -2.300 -0.346 1.535
C -0.891 -0.490 0.977
C -0.271 0.897 0.707
C 0.932 0.734 -0.230
C 2.127 0.106 0.475
C 0.479 -0.056 -1.428
N -0.684 0.211 -2.100
N 1.301 -0.917 -2.013
O -0.856 -1.246 -0.186
H -2.308 0.243 2.455
H -2.718 -1.329 1.745
H -2.939 0.146 0.800
H -0.277 -0.984 1.746
H 0.042 1.386 1.631
H -1.017 1.547 0.244
H 1.221 1.718 -0.617
H 1.886 -0.902 0.810
H 3.007 0.068 -0.168
H 2.389 0.697 1.351
H -1.203 -0.520 -1.342
H -1.028 1.123 -1.825
H 0.925 -1.409 -2.806
H 2.013 -1.371 -1.471

Product (Å), 15 kJ/mol from the start
C -2.204 -0.320 1.779
C -0.862 -0.488 1.093
C -0.338 0.847 0.572
C 0.903 0.743 -0.323
C 2.038 0.006 0.383
C 0.544 0.181 -1.698
N -0.422 0.603 -2.428
N 1.371 -0.791 -2.202
O -0.926 -1.472 0.067
H -2.129 0.384 2.609
H -2.553 -1.276 2.162
H -2.945 0.061 1.075
H -0.148 -0.896 1.810
H -0.104 1.480 1.430
H -1.142 1.353 0.030
H 1.242 1.764 -0.518
H 1.782 -1.037 0.569
H 2.956 0.042 -0.200
H 2.235 0.473 1.347
H -1.367 -1.088 -0.698
H -0.884 1.392 -1.987
H 1.014 -1.217 -3.042
H 1.768 -1.436 -1.544

Changing bonds at start, saddle and product (Å; atoms numbered as listed): C6–O9 1.44, 2.18, 2.83; N7–H20 1.01, 1.17, 2.60; O9–H20 2.49, 1.41, 0.96